Isomers, calculated energies in kcal/mol (electronic energies, gas phase; best shapes found; machine-learned potential, ±0.5 kcal/mol)

CCC(C)(O)C(N)=S < CCS/C(N)=C(/C)O < CCO/C(C)=C(/N)S < CCO/C(C)=C(/[NH3+])[S-]
0.0, 17.6, 30.0, 52.5

NCC(C=O)CO < NC(C=O)CCO < N=CC(CO)CO < N[C@H]1[C@H](O)[C@@H]1CO
0.0, 3.4, 4.8, 20.6